Loss of methanethiol, calculated barrier and reaction energy (electronic energies, gas phase; products apart; closed-shell steps only)

barrier, reaction energy in eV
CC/C(CSC)=N/C>>C=NC(=C)CC.CS  2.63 ± 0.02  1.01 ± 0.02
CS[C@H]([SiH3])C[C@H](C)F>>CC(F)CC=[SiH2].CS  3.31 ± 0.09  1.77 ± 0.02
CSC(O)(N=C=C=O)C(N)=O>>CS.NC(=O)C(=O)N=C=C=O  2.04 ± 0.04  0.65 ± 0.03
CS[C@](C)([SiH3])[C@H](C)S>>C/C([SiH3])=C(\C)S.CS  2.95 ± 0.02  0.85 ± 0.02
CS/C(N)=C1/CCSNC1C>>CC1NSCCC1=C=N.CS  3.00 ± 0.03  1.17 ± 0.03